Calculated reactions (electronic energies, gas phase; ±0.8 kcal/mol)

C=C=C[C@@H](C)NS[C@@:1](C)([F:2])[SH:3]>>C=C=CC(C)NS[C:1](C)=[S:3].[FH:2]
broken C1–F2, S3–H4; formed F2–H4
barrier 39.2 kcal/mol

C=[C:1]=C[C@@H:2](C)[NH:3]S[C@@](C)(F)[SH:4]>>C=[C:1](/C=[CH:2]/C)[S:4]C(C)(F)S[NH2:3]
broken C2–N3, S4–H5; formed C1–S4, N3–H5
barrier 45.5 kcal/mol

C[C@](F)(S)SN[C@@H:3]([CH:2]=C=[CH2:1])[CH3:4]>>C([CH3:1])#[CH:2].CC(F)(S)SN[CH:3]=[CH2:4]
broken C2–C3, C4–H5; formed C1–H5
barrier 63.3 kcal/mol

C=C=C[C@@H:1]([CH3:2])[NH:3]S[C@@](C)(F)S>>C=C=C[CH:1]=[CH2:2].CC(F)(S)S[NH2:3]
broken C1–N3, C2–H4; formed N3–H4
barrier 72.5 kcal/mol